[R]C#N with hydrogen cyanide (addition): computed barriers for 8 substituents R (electronic energies, gas phase; relative to separate molecules; closed-shell steps only; lowest routes found; ±2 kJ/mol)

R = chloromethyl: C#N.N#CCCl → [C-]#[N+]C(=N)CCl

barrier, reaction energy (kJ/mol)
R = formyl, 277, 19
R = chloromethyl, 258, 29
R = ethyl, 242, 42
R = isopropyl, 237, 40
R = H, 296, 39
R = methoxy, 197, -30
R = cyanomethyl, 266, 30
R = methoxymethyl, 256, 31